Computed reactions, easiest found (gas phase, electronic energies; reactants and products apart; closed-shell steps only)

Reactions of C=CN/N=C/O.FC1(F)NCS1
→ CC(N/N=C/O)N1CSC1(F)F: barrier 1.41 ± 0.04 eV; ΔE = -1.00 ± 0.04 eV  (addition)

Reactions of C/C(Cl)=C(\CC(=O)Br)ON
→ Br.C/C(Cl)=C1\CC(=O)NO1: barrier 0.53 ± 0.03 eV; ΔE = +0.01 ± 0.03 eV  (loss of hydrogen bromide)
→ C/C(Cl)=C1\CC(O)(Br)NO1: barrier 1.56 ± 0.03 eV; ΔE = -0.09 ± 0.03 eV

Reactions of C#CC(Br)=C=C.FN1C2N=P21F
→ C=C1C(Br)=C=CN2C1N(F)P2F: barrier 1.15 ± 0.04 eV; ΔE = -1.24 ± 0.04 eV
→ C=C1C(Br)=C=CC2N(F)P(F)N12: barrier 1.20 ± 0.04 eV; ΔE = -1.36 ± 0.04 eV
→ C=C=C(Br)C1=CP(F)N(F)C=N1: barrier 1.48 ± 0.09 eV; ΔE = -2.70 ± 0.04 eV
→ C=CC(Br)=C=CC12N=P1(F)N2F: barrier 1.90 ± 0.04 eV; ΔE = -2.13 ± 0.04 eV  (addition)

Reactions of C/C([SiH3])=C1/ONCC1(N)F
→ C/C([SiH3])=C1/ONCC1=N.F: barrier 1.77 ± 0.03 eV; ΔE = +0.64 ± 0.03 eV  (loss of hydrogen fluoride)
→ C[C@H]([SiH3])C(=O)[C@@](N)(F)C=N: barrier 1.96 ± 0.09 eV; ΔE = -1.54 ± 0.03 eV
→ C[C@H]([SiH3])[C@@]12ON1C[C@@]2(N)F: barrier 3.75 ± 0.03 eV; ΔE = +0.87 ± 0.03 eV

Reactions of C#CC([SiH3])/C=C/O
→ OC1C=CC([SiH3])=C1: barrier 2.05 ± 0.03 eV; ΔE = -1.28 ± 0.02 eV
→ C=C1[C@H](C=O)[C@@H]1[SiH3]: barrier 2.25 ± 0.02 eV; ΔE = -0.29 ± 0.02 eV
→ C=C1[C@H]([SiH3])[C@H]1C=O: barrier 2.26 ± 0.02 eV; ΔE = -0.37 ± 0.02 eV
→ C#CC([SiH3])CC=O: barrier 2.71 ± 0.02 eV; ΔE = -0.32 ± 0.02 eV  ([1,3] hydrogen shift)

Reactions of C[C@H]1O[C@@]1(C)[C@H](C)O
→ CC(=O)[C@@H](C)[C@H](C)O: barrier 2.76 ± 0.09 eV; ΔE = -0.98 ± 0.01 eV